Loss of formic acid, calculated (electronic energies, gas phase; products apart; closed-shell steps only; machine-learned potential)

(reaction energy, barrier; kcal/mol)
O=C(O)CC/C(O)=C/S>>C=C/C(O)=C/S.O=CO  28.3 ± 0.6  95.6 ± 0.6
C/C(O)=C/CC(=O)O>>C=CC(C)=O.O=CO  22.0 ± 0.3  63.8 ± 0.4
OCOC1C=CC1>>C1=CCC1.O=CO  -9.1 ± 0.3  45.9 ± 0.3
OC(F)OCF>>FCF.O=CO  2.5 ± 0.4  78.6 ± 0.4
CP(C)C/C(O)=C/CC(=O)O>>C=CC(=O)CP(C)C.O=CO  21.3 ± 0.8  63.7 ± 0.8